Calculated relative energies of isomers, kJ/mol (electronic energies, gas phase; best shapes found; ±3 kJ/mol)

C=C/C(O)=N/C(O)F < C[C@@H]1C(=O)N1[C@H](O)F < C[C@@H]1O/C1=N\[C@H](O)F
0, 92, 105

CN1C(=O)C(C)(O)C1=O < C/N=C1\OC(=O)C1(C)O < COC1=NC(=O)C1(C)O < CN1C(=O)[C@@]2(C)O[C@@]12O
0, 77, 112, 176

O=C(CO)SCC(F)F < OCC(=S)OCC(F)F < OCC(=S)OC(F)CF < O/C=C(/S)OCC(F)F < FC(F)COC1(S)CO1
0, 56, 103, 106, 162

C/C(=N/C#N)N(S)N=O < C/C(N=C=NN=O)=N\S < C/C(N=C=NN=O)=[NH+]\[S-]
0, 60, 87

CC(=O)SCC(F)F < CC(=S)OCC(F)F < C=C(S)OCC(F)F < C[C-]1OCC(F)[S+]1F
0, 61, 134, 212

C=CC(C)COC(=S)CC < CCC(=S)OCC1CCC1 < CCC(=S)[C@@H]1CC[C@@H]1CO
0, 18, 37